Isomers by computed energy, kJ/mol (gas phase, electronic energies; best shapes found)

isomer,energy
CCCSC(C)=O,0
CC(=O)CCCS,29 ± 2
CCCOC(C)=S,51 ± 2
C=C(O)SCCC,89 ± 2

isomer,energy
N#CCSC(=O)CCCO,0
N#CCS/C(O)=C/CCO,45 ± 3
OCCCC1(O)N=C=CS1,298 ± 9

isomer,energy
CSC(=O)CC(C)(C)C,0
CSCC(=O)C(C)(C)C,39 ± 3
COC(=S)CC(C)(C)C,59 ± 3
CS/C(O)=C/C(C)(C)C,92 ± 3

isomer,energy
C[Si](C)(C)CC(=O)SCCCO,0
C[Si](C)(C)C[C@]1(O)SCC[C@H]1O,5 ± 4
C[Si](C)(C)/C=C(\O)SCCCO,89 ± 4

isomer,energy
CC(C)(C)CC(=O)SCBr,0
CC(C)(C)CSC(=O)CBr,0
CC(C)(CS)CC(=O)CBr,34 ± 3
CC(C)(C)CS/C(O)=C/Br,69 ± 3

isomer,energy
CC1(C)COC(O)C(=S)C1,0
C=C1CS[C@H]([C@@H](O)OC)C1,29 ± 3
C=C1CS[C@H]([C@H](O)OC)C1,32 ± 3
COC1OC(C)(C)CC1=S,44 ± 3
CO[C@H]1OC[C@@H](C)CC1=S,52 ± 3
COC(O)C(=S)C=C(C)C,89 ± 3
C=C(C)CC(=S)C(O)OC,91 ± 3